Isomers by computed energy, kJ/mol (gas phase, no zero-point energy; best shapes found; machine-learned potential)

isomer,energy
C#CC1CB(C)C(C)=N1,0
C#CC1=NC(C)B(C)C1,0
C=C=C1CB(C)C2CN12,71 ± 3
C#CC(=C/BC)/N=C/C,79 ± 3
C#CC1=[NH+]C2C[B-]2(C)C1,100 ± 3

---

isomer,energy
N=C(C=C=O)C(=O)O,0
NC(=C=C=O)C(=O)O,34 ± 2
N=C(C#CO)C(=O)O,155 ± 2

---

isomer,energy
CC[C@H](S)/N=[S+]/[C-]1N[C@@H]1F,0
CCC(S)/N=S(\F)C1=CN1,153 ± 3
CCC(S)N(F)SC1=CN1,218 ± 3

---

isomer,energy
C=CN(C)C=O,0
C=C/N=C/OC,79 ± 2
COC1CC=N1,147 ± 2
C/C=N\[C]OC,225 ± 2

---

isomer,energy
CC1=CC=C(N)SC1,0
CC1=CC(C=N)SC1,25 ± 2
C=C1C=CC(N)SC1,35 ± 2
CC1=C[C@H]2N[C@H]2SC1,89 ± 2
C=C(C=S)C/C=C/N,96 ± 2
C=C1CS[C@H]2N[C@H]2C1,105 ± 2
C=C(/C=C\C=N)CS,110 ± 2
C1=C2CNC(C1)SC2,184 ± 2

---

isomer,energy
CCCC(=O)SCCN,0
CCCC(=S)OCCN,57 ± 3
CC/C=C(\S)OCCN,125 ± 3

---

isomer,energy
C/C=N/C[BH2-][OH+]C,0
C/C=N\C[BH2-][OH+]C,9 ± 2
BCNC(C)OC,48 ± 2

---

isomer,energy
C/C=C1\C[O+]=C(C)O1,0
CC#CC/[O+]=C(/C)O,98 ± 1
C=C=C(C)[OH+]C(C)=O,193 ± 1

---

isomer,energy
CN(N)C(=O)CS,0
CN(N)/C(O)=C/S,77 ± 2
CN(N)C1(O)CS1,94 ± 2
C/[N+]([NH-])=C(/O)CS,128 ± 2

---

isomer,energy
NC1(C=O)CS1,0
O[C@H]1N[C@@H]1C=S,105 ± 2
OC1N=C1CS,127 ± 2
O[C@H]1N[C@@]12CS2,130 ± 2